Lowest calculated barriers found (gas phase, electronic energies; relative to the pair in contact; products in contact; ±3 kJ/mol)

Reactions of C=[N+]([O-])[O-].CC(=N)NC(C)=O

| product | reaction energy (kJ/mol) | barrier (kJ/mol) |
|---|---|---|
| C=C([NH-])NC(C)=O.C[N+](=O)[O-] | +139 | 149 |